[1,5] shift of a group, calculated (gas phase, electronic energies; closed-shell steps only; machine-learned potential)

reaction energy, barrier in kcal/mol
CC1(CN)C=CC=NO1 → CN1C=CC=C(CN)O1: +15.2 ± 0.6, 68.7 ± 2.1
CCC1=C(O)N=CC1(C)C → CCC1(C)C(C)=CN=C1O: -7.9 ± 0.7, 45.6 ± 0.7
C=C=N/C=C(/C)C1CPN1 → C=C1CPN/C=C(C)/C=N\1: -7.8 ± 0.7, 50.6 ± 0.7
C=N/C=C\N(N)CN → NCC/N=C\C=N\N: -8.8 ± 0.6, 46.7 ± 0.6
COC#CC(=N)N → CNC(N)=C=C=O: -30.4 ± 0.5, 68.0 ± 0.5
CC(=O)C#CC=C=S → CC(=S)C=C=C=C=O: -0.4 ± 0.6, 85.5 ± 0.9
C=N/C=C\N(N)CN → NC/N=C\C=N\CN: -20.6 ± 0.6, 52.4 ± 2.1
C=CC1=CC(Cl)C1 → ClC/C=C1\C=CC1: +5.2 ± 0.5, 52.8 ± 0.5
OCC(F)C(=S)/C=C1\CS1 → OCC(F)C1=CC(=S)CS1: -28.8 ± 0.7, 11.1 ± 0.7
C#C/C=C(C)\C(Br)=N\C#N → CC(=C=NC#N)C=C=CBr: +13.4 ± 0.7, 47.3 ± 0.8
O=C1N=C=N/C1=C\Cl → N#C/N=C1/O/C1=C/Cl: -2.5 ± 0.6, 24.6 ± 0.6
C=c1cc(C)oc1=C → C=C1C/C1=C/C(C)=O: +33.0 ± 0.4, 68.0 ± 0.4